[1,3] hydrogen shift, calculated (gas phase, electronic energies; closed-shell steps only; from a machine-learned potential, ±0.6 kcal/mol)

(barrier, reaction energy; kcal/mol)
CNO/C(C)=[O+]/[BH-](C)C(C)(C)Cl | CNOC(C)OB(C)C(C)(C)Cl | 22 | -25
COC(=C=C(C)C)OC(O)=S | COC(=C=C(C)C)OC(=O)S | 30 | -6
C=C(S)CC(C)SC | CSC(C)CC(C)=S | 55 | -4
C=C(S)C(C)(CCO)NC | CNC(C)(CCO)C(C)=S | 55 | -8
C/C(O)=C/CCC=N | CC(=O)CCCC=N | 62 | -12
C[SiH2]C(=O)CCF | C/[SiH]=C(\O)CCF | 63 | +27
C=C(NC)[C@@H]1O[C@]1(C)F | C/N=C(/C)[C@@H]1O[C@]1(C)F | 66 | -1
O=C(/C=C/CCl)CF | OC(/C=C/CCl)=C/F | 68 | +10
OCC1=C(P)CC1 | OCC1CCC1=P | 68 | -2
O=C1CC2COC(Cl)=C1O2 | OC1=CC2COC(Cl)=C1O2 | 84 | +23